Isomers, calculated energies in kJ/mol (electronic energies, gas phase; best shapes found)

isomer,energy
C[Si]1(C)CCCCC1,0
CC1CCC[Si]1(C)C,21 ± 2
C=C[Si](C)(C)CCC,85 ± 2

isomer,energy
COC(=O)CC(OC)(OC)OS(C)=O,0
COC(=O)C(CS(C)(=O)=O)(OC)OC,1 ± 4
COC(=O)C(C=S(C)(=O)O)(OC)OC,172 ± 4
C=S(=O)(O)CC(OC)(OC)C(=O)OC,204 ± 4
COC(=O)C1(OC)CS(C)(=O)(O)CO1,207 ± 4
C=S1(=O)CC(OC)(OC)C(O)(OC)O1,230 ± 4

isomer,energy
COC(Br)(CS(C)=O)OC,0
COC(Br)([CH-][S+](C)O)OC,104 ± 3
[CH2-][S+](O)CC(Br)(OC)OC,114 ± 3

isomer,energy
CC#CC(CON=O)(OC)OC,0
CC#CC(C[N+](=O)[O-])(OC)OC,0
CC#CC(/C=[N+](/[O-])O)(OC)OC,72 ± 4
C=[N+]([O-])OC(C)=C=C(OC)OC,83 ± 4

isomer,energy
COC(O)(CB(O)O)OC,0
COC(C)(O)OCB(O)O,7 ± 3
COB(O)CC(O)(O)OC,7 ± 3

isomer,energy
C=C1PON=C1C(C)[SiH3],0
Cc1[pH+]onc1C(C)[SiH2-],173 ± 9
C=C1PO[NH+]=C1C(C)[SiH2-],175 ± 3